Lowest calculated barriers found (electronic energies, gas phase; products apart; closed-shell steps only)

Reactions of C=C1C[C@@H]2C[C@@H](CN2)C1=O
→ C=C(C)C(=O)C1CC=NC1: activation energy 56.8 ± 0.7 kcal/mol; energy change +7.0 ± 0.7 kcal/mol
→ C[C@@]12C[C@@H]3C[C@@H](CN31)C2=O: activation energy 81.9 ± 0.7 kcal/mol; energy change +7.3 ± 0.7 kcal/mol
→ C=C1C[C@@H]2C[C@@]1(C=O)CN2: activation energy 98.4 ± 2.1 kcal/mol; energy change +12.2 ± 0.7 kcal/mol
→ C=NC1CCC(=O)C(=C)C1: activation energy 103.5 ± 0.7 kcal/mol; energy change +10.8 ± 0.7 kcal/mol
→ C=C1CC=NCC(C)C1=O: activation energy 106.7 ± 0.7 kcal/mol; energy change +12.5 ± 0.7 kcal/mol

Reactions of CCC(O)=C=N
→ CCC([O-])=C=[NH2+]: activation energy 36.0 ± 0.4 kcal/mol; energy change +7.0 ± 0.4 kcal/mol
→ CCC(=O)C=N: activation energy 44.9 ± 0.4 kcal/mol; energy change -25.3 ± 0.4 kcal/mol
→ CCC(=O)C#N.[H][H]: activation energy 62.0 ± 0.5 kcal/mol; energy change -3.2 ± 0.5 kcal/mol
→ C/C=C(/O)C#N.[H][H]: activation energy 63.5 ± 0.5 kcal/mol; energy change +2.9 ± 0.4 kcal/mol
→ CCC1(O)C=N1: activation energy 63.8 ± 0.4 kcal/mol; energy change +6.1 ± 0.4 kcal/mol